Loss of water: 6 computed examples (gas phase, electronic energies; products apart; closed-shell steps only; machine-learned potential, ±3 kJ/mol)

barrier, reaction energy in kJ/mol
NC(O)(O)[C@@]12CC[C@@H]1C2>>NC(=O)[C@@]12CC[C@@H]1C2.O  149  -23
CC1=C(Cl)CCSC1(N)O>>CC1=C(Cl)CCSC1=N.O  218  22
N=NC(NO)SC#CCl>>N=NC(=N)SC#CCl.O  238  -103
CC[C@@](O)(C[SiH3])[Si@@H](C)S>>C/C=C(\C[SiH3])[SiH](C)S.O  265  22
CCC/C(CC)=C(\S)CO>>C=C(S)/C(=C/C)CCC.O  272  43
C=C(CC)C(=O)C(C)N(C)O>>C=NC(C)C(=O)C(=C)CC.O  273  -85